Computed reactions, easiest found (gas phase, no zero-point energy; reactants and products apart; machine-learned potential)

CC(N)=C=CC1=CPN=CO1

| product | reaction energy (kcal/mol) | barrier (kcal/mol) |
|---|---|---|
| C#N.CC(N)=C=CC(=O)C=P | 23.5 ± 0.8 | 34.0 ± 0.8 |
| CC(N)=C=C[C@@]12CP=N[C@@H]1O2 | 14.9 ± 0.8 | 46.5 ± 0.8 |
| C=C(N)/C=C\C1=CPN=CO1 | -10.9 ± 0.8 | 59.3 ± 0.8 |

CN1CCN2CSC12C

| product | reaction energy (kcal/mol) | barrier (kcal/mol) |
|---|---|---|
| CC1=[N+](C[S-])CCN1C | 4.4 ± 0.7 | 10.1 ± 0.6 |
| C=[N+]1CCN(C)C1(C)[S-] | 21.0 ± 0.6 | 36.8 ± 0.7 |

C=C(O)/C(O)=C(\N)O

| product | reaction energy (kcal/mol) | barrier (kcal/mol) |
|---|---|---|
| C/C(O)=C(/O)C(=N)O | -12.1 ± 0.6 | 22.4 ± 0.6 |
| C/C(O)=C(\O)C(N)=O | -29.6 ± 0.6 | 33.0 ± 0.6 |
| C=C(O)/C(O)=C(\[NH3+])[O-] | 19.2 ± 0.6 | 39.0 ± 0.6 |
| CC(=O)/C(O)=C(\N)O | -19.0 ± 0.6 | 52.9 ± 0.6 |
| NC(=O)C1=C(O)C1.O | 27.9 ± 0.6 | 54.3 ± 0.6 |

C=C1CCNSC1(C)CC

| product | reaction energy (kcal/mol) | barrier (kcal/mol) |
|---|---|---|
| CC/C(C)=C(/C)CCN=S | 31.6 ± 2.1 | 48.4 ± 0.7 |
| CC/C(C)=C(\C)CCN=S | 31.0 ± 2.1 | 49.4 ± 0.7 |
| C=C.CC1=C(C)SNCC1 | 24.4 ± 0.7 | 62.8 ± 0.7 |
| CC/C(C)=C(/C)C/C=[NH+]\[S-] | 17.6 ± 0.7 | 74.6 ± 0.7 |
| C=CC(=C)C(C)(CC)SN | 16.9 ± 0.7 | 76.1 ± 0.7 |
| C=NSC(C)(CC)C(=C)C | 16.2 ± 0.7 | 104.9 ± 0.7 |

C1=CC2(CO2)O1.CC1=NNCC1

| product | reaction energy (kcal/mol) | barrier (kcal/mol) |
|---|---|---|
| C[C@@]1([C@H]2C[C@@]3(CO3)O2)CCN=N1 | -34.1 ± 0.8 | 30.5 ± 0.9 |

C[C@@H]1O[C@H]2S[C@](O)(F)N(O)[C@@H]12

| product | reaction energy (kcal/mol) | barrier (kcal/mol) |
|---|---|---|
| C[C@@H]1O[C@@H](S)[C@H]1N(O)C(=O)F | -2.8 ± 0.8 | 37.7 ± 0.8 |
| CC=O.ON1C=CSC1(O)F | 10.0 ± 0.8 | 58.8 ± 0.8 |
| C=C[C@H]1[C@@H](O)S[C@](O)(F)N1O | -4.1 ± 0.8 | 63.3 ± 0.8 |
| C/C=C/N(O)C(O)(F)SC=O | -0.2 ± 0.8 | 64.3 ± 0.8 |

C=C(N)SC(N)=C=S

| product | reaction energy (kcal/mol) | barrier (kcal/mol) |
|---|---|---|
| NC1=C([S-])CC(=[NH2+])S1 | -11.0 ± 0.6 | 14.7 ± 0.6 |
| CC(N)=S.N=C=C=S | 19.9 ± 2.1 | 36.0 ± 0.6 |
| CC1(N)SC(=N)C1=S | -21.6 ± 0.6 | 38.8 ± 0.6 |
| C=C=N.NC(=S)C=S | 3.8 ± 0.6 | 42.1 ± 0.6 |

C=N/C(N)=N\CCC=N

| product | reaction energy (kcal/mol) | barrier (kcal/mol) |
|---|---|---|
| C/N=C(N)\N=C\CC=N | -2.8 ± 0.6 | 28.5 ± 0.6 |
| C=NC(=N)NCCC=N | -4.8 ± 0.6 | 47.1 ± 0.6 |
| N=C1CCNC(N)=NC1 | -22.4 ± 0.6 | 60.2 ± 0.6 |
| N=CC1CN=C(N)NC1 | -23.4 ± 0.6 | 86.8 ± 0.6 |